Calculated reactions (electronic energies, gas phase; products apart; ±0.6 kcal/mol)

COC1=[N:1]C[OH+:2][BH2-]1>>C/[O+]=C1/[BH2-][O:2]C[NH:1]1
broken O2–H3; formed N1–H3
Ea = 47 kcal/mol, ΔE -7 kcal/mol

CO[C:2]1=NC[OH+:3][BH2-:1]1>>CO/[CH:2]=N/C[O:3][BH2:1]
broken B1–C2, O3–H4; formed C2–H4
Ea = 48 kcal/mol, ΔE -15 kcal/mol

[BH2-]1[OH+]C[N:1]=C1[O:2][CH3:3]>>[BH2-]1[OH+]C[N:1]([CH3:3])C1=[O:2]
broken O2–C3; formed N1–C3
Ea = 61 kcal/mol, ΔE -8 kcal/mol

C=C[CH:1](N/C=C/c1ccc(C(F)(F)F)cc1)[N+:2](=O)[O-:3]>>C=C[CH:1](N/C=C/c1ccc(C(F)(F)F)cc1)[O:3][N:2]=O
broken C1–N2; formed C1–O3
Ea = 37 kcal/mol, ΔE +1 kcal/mol

C=CC(N/[CH:2]=[CH:1]/c1ccc(C(F)(F)F)cc1)[N+](=[O:3])[O-:4]>>C=C[C@H]1N[C@@H:2]2[C@@H:1](c3ccc(C(F)(F)F)cc3)[O:4]N1[O:3]2
formed C1–O4, C2–O3
Ea = 39 kcal/mol, ΔE +3 kcal/mol

C=[CH:2][CH:1](N/C=C/c1ccc(C(F)(F)F)cc1)[N+:3](=O)[O-:4]>>C=[C:2]=[CH:1]N/C=C/c1ccc(C(F)(F)F)cc1.O=[N:3][OH:4]
broken C1–N3, C2–H5; formed O4–H5
Ea = 46 kcal/mol, ΔE +31 kcal/mol

CN/[CH:1]=C/C(=N\[NH2:2])OC>>CN[CH2:1]/C=C(\N=[NH:2])OC
broken N2–H3; formed C1–H3
Ea = 45 kcal/mol, ΔE +22 kcal/mol